Isomers, calculated energies in kJ/mol (electronic energies, gas phase; best shapes found; machine-learned potential, ±1.9 kJ/mol)

CSC1=CC(F)CC1  0
CCC(F)C(C)=C=S  74
CCC(F)C#CSC  144
CCC(F)C1=C(C)S1  173

CC1=CC(C=O)C=CC1  0
CC1=CC=C[C@@H]2[C@H](O)[C@H]12  45
C=C1CC[C@@H]2[C@H](C=O)[C@H]12  59
C=C1CC=C[C@@H]2[C@@H](O)[C@H]12  83